Isomers, calculated energies in kJ/mol (gas phase, electronic energies; best shapes found; from a machine-learned potential, ±2 kJ/mol)

C=N/C=C(\C)C(=C)C < C=N/C=C(/C)C(=C)C < C=C(C)C1(C)C=NC1 < C[C@H]1C[C@@H]2N=C[C@]12C < CC1(C)[C@H]2N=C[C@]21C
0, 13, 45, 63, 113

CCC1=CNCSC1O < CC/C(C=O)=C/NCS < CC[C@]12CNCS[C@H]1O2 < C=N/C=C(/CC)C(O)S < CCC(C=O)/C=[NH+]\C[S-]
0, 9, 53, 62, 139

O=C1NCCCN1 < OC1=NCCCN1 < C=CCNC(N)=O < C=NC(=O)NCC < NCCCN=C=O < N=CCCNC=O < C=CCNC(=N)O
0, 58, 59, 83, 86, 98, 125

CCC(C)Cl < CC(C)CCl < CCCCCl
0, 6, 13

C/C=C1\NCCOC1C < C/C=C(\CC)NCC=O < C=CN/C(=C\C)C(C)O < C=N/C(=C\C)C(C)OC
0, 7, 34, 82

BrC1CNCS1 < BrCC1NCS1 < C=[NH+]C([S-])CBr < [S-]C/[NH+]=C/CBr < [S-]C/[NH+]=C\CBr
0, 68, 139, 159, 163

C=C(N)/C(C#N)=[NH+]\[S-] < C=C(N)/C(C#N)=[NH+]/[S-] < CC(=N)C1(C#N)NS1 < C=C(N)C1(C#N)NS1 < C[C@]1(N)N2S[C@@]21C#N
0, 1, 7, 24, 90

CCC(F)CC ≈ CCCC(C)F < CCC(C)CF
0, 0, 15

O=C(S)Cc1cccs1 < OC(=S)Cc1cccs1 < O=C1C[C@H]2SC=C[C@@H]2S1 < O=CC(S)c1cccs1 < O/C(S)=C/c1cccs1
0, 8, 32, 47, 62